Computed barriers and reaction energies (electronic energies, gas phase; products apart)

reactant: C1CC1[CH+:4][CH:3]1[CH2:1][CH2:2]1
product: C1CC1[CH+:4][CH2:1][CH:3]=[CH2:2]
bonds: broken C1–C2, C3–C4; formed C1–C4
reaction energy: 6.2 ± 0.3 kcal/mol
barrier: 20.7 ± 0.3 kcal/mol

reactant: C1CC1[CH+:3][CH:2]1C[CH2:1]1
product: C1CC1[C+:3]1[CH2:1]C[CH2:2]1
bonds: broken C1–C2, C3–H4; formed C1–C3, C2–H4
reaction energy: 1.9 ± 0.3 kcal/mol
barrier: 35.8 ± 0.3 kcal/mol

reactant: [CH+](C1CC1)[CH:3]1[CH2:1][CH2:2]1
product: [CH+](C1CC1)/[CH:3]=[CH:1]\[CH3:2]
bonds: broken C1–H4, C2–C3; formed C2–H4
reaction energy: -8.2 ± 0.3 kcal/mol
barrier: 41.6 ± 0.3 kcal/mol

reactant: [CH+](C1CC1)[CH:3]1[CH2:1][CH2:2]1
product: [CH+](C1CC1)/[CH:3]=[CH:1]/[CH3:2]
bonds: broken C1–H4, C2–C3; formed C2–H4
reaction energy: -10.9 ± 0.3 kcal/mol
barrier: 44.0 ± 0.3 kcal/mol


reactant: OCC1=C(F)[NH:1][CH2:2]C=C1
product: OC/C(=C/C=[CH2:2])C(F)=[NH:1]
bonds: broken N1–C2
reaction energy: 1.7 ± 0.6 kcal/mol
barrier: 31.9 ± 0.6 kcal/mol

reactant: OCC1=C(F)[NH:1]C[CH:2]=C1
product: OCC1=C[CH2:2]C[N:1]=C1F
bonds: broken N1–H3; formed C2–H3
reaction energy: -8.4 ± 0.6 kcal/mol
barrier: 45.4 ± 0.6 kcal/mol

reactant: OC[C:1]1=C(F)N[CH2:2]C=C1
product: OC[CH:1]1C=C[CH-:2][NH+]=C1F
bonds: broken C2–H3; formed C1–H3
reaction energy: 25.5 ± 0.6 kcal/mol
barrier: 54.0 ± 0.6 kcal/mol

reactant: OCC1=[C:1](F)N[CH2:2]C=C1
product: OCC1=CC=[CH:2]N[CH:1]1F
bonds: broken C2–H3; formed C1–H3
reaction energy: -12.0 ± 0.6 kcal/mol
barrier: 54.7 ± 0.7 kcal/mol

reactant: FC1=C([CH2:2][OH:1])C=CC[NH:3]1
product: FC1=[N:3]CC=CC1=[CH2:2].[OH2:1]
bonds: broken O1–C2, N3–H4; formed O1–H4
reaction energy: -3.1 ± 0.6 kcal/mol
barrier: 76.3 ± 0.6 kcal/mol

reactant: OCC1=[C:1]([F:2])[NH:3]CC=C1
product: OCC1=[C:1]=[N:3]CC=C1.[FH:2]
bonds: broken C1–F2, N3–H4; formed F2–H4
reaction energy: 53.5 ± 0.6 kcal/mol
barrier: 76.8 ± 0.6 kcal/mol


reactant: N=[C:1](N=[C:3]=S)[F:2]
product: N=[C:1]=N[C:3](=S)[F:2]
bonds: broken C1–F2; formed F2–C3
reaction energy: 14.4 ± 0.4 kcal/mol
barrier: 48.7 ± 0.5 kcal/mol

reactant: F[C:2](=[NH:1])[N:3]=C=[S:4]
product: C(#[N:3])[SH:4].F[C:2]#[N:1]
bonds: broken N1–H5, C2–N3; formed S4–H5
reaction energy: 38.7 ± 0.4 kcal/mol
barrier: 53.8 ± 0.4 kcal/mol

reactant: S=C=N[C:2](=[NH:1])[F:3]
product: S=C=N[C:2]#[N:1].[FH:3]
bonds: broken N1–H4, C2–F3; formed F3–H4
reaction energy: 12.0 ± 0.4 kcal/mol
barrier: 55.6 ± 0.4 kcal/mol

reactant: N=[C:1](N=C=[S:3])[F:2]
product: N=[C:1]=N[C][S:3][F:2]
bonds: broken C1–F2; formed F2–S3
reaction energy: 51.6 ± 0.4 kcal/mol
barrier: 68.3 ± 0.5 kcal/mol

reactant: F[C:2](=[NH:1])[N:3]=C=S
product: F[C:2]#[N:1].S=C=[NH:3]
bonds: broken N1–H4, C2–N3; formed N3–H4
reaction energy: 30.3 ± 0.4 kcal/mol
barrier: 77.8 ± 0.4 kcal/mol